Calculated reaction path (gas phase, no zero-point energy; from a machine-learned potential, ±2 kJ/mol)

Cl[CH+]c1ccccc1 → Cl[C@@H]1[CH+]C=C[C@H]2C=C21

Reactant (Å):
C 1.117 -0.178 -0.451
C 0.682 -1.477 -0.499
C -0.610 -1.796 -0.049
C -1.480 -0.823 0.454
C -1.059 0.485 0.516
C 0.248 0.827 0.061
C 0.605 2.160 0.145
Cl 2.062 2.790 -0.328
H 2.106 0.093 -0.791
H 1.324 -2.256 -0.881
H -0.941 -2.824 -0.092
H -2.467 -1.099 0.794
H -1.707 1.260 0.901
H -0.093 2.887 0.546

Transition state (Å), 298 kJ/mol above it:
C 0.694 -0.076 -1.577
C 0.556 -1.356 -0.863
C -0.148 -1.547 0.275
C -0.973 -0.576 0.932
C -0.913 0.776 0.899
C 0.430 0.932 -0.815
C 0.200 1.686 0.350
Cl 1.612 1.911 1.381
H 1.160 -0.014 -2.552
H 1.167 -2.149 -1.274
H -0.180 -2.554 0.667
H -1.797 -0.979 1.508
H -1.760 1.344 1.260
H -0.263 2.650 0.136

Product (Å), at 284 kJ/mol:
C 0.541 -0.040 -1.816
C 0.654 -1.160 -0.803
C -0.166 -1.422 0.253
C -1.144 -0.554 0.856
C -0.974 0.778 0.962
C 0.599 0.735 -0.816
C 0.231 1.460 0.377
Cl 1.567 1.643 1.520
H 0.653 -0.098 -2.885
H 1.542 -1.764 -0.946
H 0.004 -2.371 0.750
H -1.972 -1.020 1.369
H -1.689 1.403 1.475
H -0.059 2.459 0.030

Bond lengths, start to saddle to product (Å; atoms in order): C5-C6 1.43, 2.18, 2.37; C2-C6 2.41, 2.29, 1.90; C5-C7 2.39, 1.54, 1.50